Computed activation energies (electronic energies, gas phase; machine-learned potential, ±0.6 kcal/mol)

{
  "reactant": "CS[C@H]1NO[C@@H](N)O1",
  "reactions_kcal_mol": [
    {
      "product": "CS/C=[NH+]\\[O-].NC=O",
      "barrier": 30,
      "type": "retro-[3+2] cycloaddition"
    },
    {
      "product": "CSC(O)NOC=N",
      "barrier": 42
    }
  ]
}